Calculated start, saddle point and product (electronic energies, gas phase; ±3 kJ/mol)

N=C1CC(=O)C1S → C=C=N.O=C=CS (retro-[2+2] cycloaddition)

Start (Å)
N -0.889 1.769 -0.662
C -0.519 0.710 -0.091
C -0.010 0.456 1.319
C 0.523 -0.887 0.797
O 1.298 -1.695 1.209
C -0.241 -0.732 -0.539
S 0.529 -1.066 -2.116
H -1.082 1.585 -1.649
H -0.802 0.333 2.057
H 0.738 1.149 1.698
H -1.155 -1.331 -0.504
H 1.609 -0.302 -1.909

Saddle point (Å), 195 kJ/mol above the start
N -0.456 2.396 -0.348
C -0.431 1.484 0.421
C -0.374 0.486 1.351
C 0.595 -0.619 0.282
O 1.776 -0.598 0.536
C -0.273 -1.128 -0.638
S 0.236 -2.360 -1.782
H -0.143 2.379 -1.308
H -1.319 0.012 1.579
H 0.291 0.660 2.187
H -1.326 -0.905 -0.596
H 1.426 -1.818 -2.075

Product (Å), +118 kJ/mol from the start
N -0.408 2.126 -0.393
C -0.633 1.557 0.667
C -0.911 1.043 1.842
C 1.136 -1.131 0.047
O 1.984 -0.961 0.815
C 0.195 -1.334 -0.858
S 0.645 -2.249 -2.292
H -0.016 1.530 -1.119
H -1.891 0.636 2.034
H -0.164 1.044 2.618
H -0.819 -1.048 -0.632
H 0.882 -1.224 -3.124

Bond lengths, start to saddle to product (Å; atoms in order): C2–C6 1.54, 2.82, 3.37; C3–C4 1.54, 1.82, 3.48


CC#CC(N)(O)CC(C)=O → CC#CC(=O)CC(C)=O.N (loss of ammonia)

Start (Å)
C -0.405 -0.014 0.478
O -0.372 1.362 0.829
N -0.949 -0.754 1.597
C 1.054 -0.357 0.120
C -1.263 -0.242 -0.700
C -1.956 -0.442 -1.666
C -2.803 -0.667 -2.834
C 1.962 -0.048 1.293
C 2.838 1.164 1.185
O 1.949 -0.753 2.283
H -1.189 1.522 1.311
H -1.348 -1.627 1.284
H -0.216 -0.956 2.268
H 1.112 -1.420 -0.111
H 1.339 0.219 -0.759
H -3.792 -1.006 -2.531
H -2.367 -1.423 -3.485
H -2.916 0.250 -3.406
H 2.208 2.031 0.986
H 3.403 1.302 2.101
H 3.517 1.052 0.338

Saddle point (Å), 153 kJ/mol above the start
C -0.348 0.142 0.323
O -0.468 1.429 0.752
N -0.900 -0.511 1.610
C 1.105 -0.294 0.071
C -1.208 -0.247 -0.809
C -1.909 -0.538 -1.749
C -2.759 -0.859 -2.890
C 1.932 0.051 1.290
C 2.796 1.268 1.219
O 1.831 -0.629 2.297
H -1.001 0.672 1.774
H -1.718 -1.094 1.480
H -0.172 -0.966 2.159
H 1.164 -1.366 -0.118
H 1.445 0.248 -0.809
H -3.734 -1.210 -2.557
H -2.308 -1.635 -3.504
H -2.910 0.023 -3.509
H 2.142 2.112 0.996
H 3.320 1.420 2.157
H 3.505 1.173 0.397

Product (Å), +15 kJ/mol from the start
C -0.123 0.596 -0.093
O -0.324 1.548 0.631
N -1.169 -1.225 2.126
C 1.104 -0.284 0.035
C -1.036 0.225 -1.154
C -1.778 -0.119 -2.044
C -2.699 -0.522 -3.097
C 1.953 0.126 1.223
C 2.828 1.334 1.052
O 1.907 -0.500 2.259
H -1.608 -0.339 2.341
H -1.705 -1.939 2.600
H -0.251 -1.205 2.553
H 0.763 -1.310 0.159
H 1.668 -0.210 -0.898
H -3.632 -0.873 -2.660
H -2.275 -1.323 -3.697
H -2.925 0.321 -3.748
H 2.204 2.189 0.794
H 3.372 1.530 1.970
H 3.528 1.173 0.230

Bond lengths, start to saddle to product (Å; atoms in order): C1–N3 1.45, 1.54, 3.06; O2–H11 0.96, 1.38, 2.85; N3–H11 2.31, 1.20, 1.01